Isomers by computed energy, kJ/mol (gas phase, electronic energies; best shapes found; from a machine-learned potential, ±2 kJ/mol)

CC1=CC=NCC1  0
CC1=CCNC=C1  11
C=C/C(C)=C\C=N  60
CC1=CCN2CC12  91
CC1=C[CH-][NH+]=CC1  103

N/C(C=C=O)=N\CCl  0
NC(=C=C=O)NCCl  35
N/C(C#CO)=N\CCl  145

C/C(=C(/F)Br)[Si](C)(N)C=O  0
C/C(Br)=C(/F)[Si](C)(N)C=O  2
C=C(Br)[C@@]1(F)[C@@H](O)[Si@@]1(C)N  112
C=C(Br)[C@@]1(F)[C@@H](O)[Si@]1(C)N  114
C/C(Br)=C(/F)[Si@@]1(C)N[C@@H]1O  132

C/C=C(\Cl)C(F)CO  0
C/C=C(/Cl)C(F)CO  13
CC/C(Cl)=C(\F)CO  13
CC[C@@]1(Cl)OC[C@H]1F  26

CC/N=C1\CO/C(=C/P)O1  0
CC/N=C(\CO)OC#CP  163
CC/N=C1\COC(P)[C]O1  253

C/N=C(/C)C#N  0
C/C=N/CC#N  2
CC1=NCC1=N  79
C=C1NCC1=N  104
C=NC(C)=C=N  127
C=C1N2CC12N  222

C=C(C=S)NC  0
CNC1=CSC1  38
CN=C=CSC  61

CCO/C(C)=C(\CC)O[SiH3]  0
CCOC(C)([SiH3])C(=O)CC  56
C/C=C(\O)C(C)([SiH3])OCC  96

C=C1CC[Si](O)(S)S1  0
CC1=[S+][Si](O)([S-])CC1  52
C=C(CC)S[Si](O)=S  60
C=C1CC[Si](O)([S-])[SH+]1  100
CC1=[S+][Si]([O-])(S)CC1  132
C=C1CC[Si]([O-])(S)[SH+]1  176
C=C1CC[Si]([O-])([SH2+])S1  192

C[C@@]12CCC[C@]1(C#N)S2  0
CC1=CCCC1(S)C#N  26
C=C1CCCC1(S)C#N  44
C=C(CCC)C(=S)C#N  90
C=C1CCCC12SC2=N  109
C#CCCCC(S)=C=N  271